Loss of carbon monoxide, calculated barrier and reaction energy (gas phase, electronic energies; products apart; closed-shell steps only)

barrier, reaction energy in kJ/mol
CC1C=C(O)N1C(Cl)=C=O>>CC(C=C=O)/N=C\Cl.[C-]#[O+]  174 ± 3  -126 ± 3
COC1C=NC1=O>>COC1C=N1.[C-]#[O+]  240 ± 9  76 ± 2
CNC(C#CP)C=O>>CNC=C=CP.[C-]#[O+]  189 ± 2  -4 ± 2
C#CC(=O)[SiH](OC)C(=O)O>>C#CC(=O)[SiH](O)OC.[C-]#[O+]  114 ± 3  -90 ± 3
O=C1S[S+]2[BH-]1CC2Cl>>ClC1C[BH-]2S[S+]21.[C-]#[O+]  134 ± 2  -6 ± 2